Computed activation energies (gas phase, electronic energies; relative to separate molecules; closed-shell steps only)

From C=C=C(N)N=C.CC(C)=CSN
→ C=C1C(N)=NCC(C)(C)C1SN: Ea = 15 ± 1 kcal/mol
→ C=C[C@@](N)(N=C)[C@@H](SN)C(=C)C: Ea = 28 ± 1 kcal/mol
→ C=C=C(N=C)NC(C)(C)CSN: Ea = 50 ± 1 kcal/mol
From C=C(S)P(C)O.CB(C)/C=C/O
→ C[B-]1(C)CC(O)CC(=S)P1(C)=[OH+]: Ea = 23 ± 1 kcal/mol
→ CB(C)C(CO)CC(=S)P(C)O: Ea = 35 ± 1 kcal/mol
From C=CO[C@@](C)(COC)[C@H](C)O
→ C=C(COC)C(C)O.CC=O: Ea = 49 ± 1 kcal/mol
→ C=CO.CO/C=C(\C)C(C)O: Ea = 65 ± 1 kcal/mol
→ C#C.COC[C@](C)(O)[C@H](C)O: Ea = 80 ± 1 kcal/mol
→ C.C=COC(C)(C=O)COC: Ea = 88 ± 1 kcal/mol
→ C=COC(C)COC.CC=O: Ea = 92 ± 1 kcal/mol
From CON1CC1=C=O
→ C=O.O=CC1=NC1: Ea = 29 ± 1 kcal/mol
→ COC(=O)C1=NC1: Ea = 32 ± 1 kcal/mol
From C=C(CF)[C@]1(Br)[C@@H]2[C@H]1N2N
→ C=C(CF)/C(Br)=C\C=N\N: Ea = 20 ± 1 kcal/mol
→ C=C(CF)[C@@]1(Br)[C-]2[C@@H]1N2[NH3+]: Ea = 54 ± 1 kcal/mol
From Cc1nccnc1C=O
→ C=c1nccn/c1=C/O: Ea = 43 ± 1 kcal/mol
→ CC12N=CC=NC1=CO2: Ea = 65 ± 1 kcal/mol
→ C=C1N=CCN=C1C=O: Ea = 79 ± 1 kcal/mol
→ CC1=NCC=NC1=C=O: Ea = 81 ± 1 kcal/mol
→ O=CC1=NC=CN=CC1: Ea = 83 ± 2 kcal/mol
From C=C1NOC(=O)C1N
→ C=C([NH-])C=[NH2+].O=C=O: Ea = 37 ± 2 kcal/mol
→ C=C1[NH2+]OC([O-])=C1N: Ea = 65 ± 1 kcal/mol
→ C=C(NO)C1NC1=O: Ea = 76 ± 1 kcal/mol
→ C=C(NO)C(N)=C=O: Ea = 77 ± 1 kcal/mol
From C=C(C)C1(OC)C=CNC1
→ C=O.CC(C)=C1C=CNC1: Ea = 42 ± 1 kcal/mol
→ C=C(C)C1=CC=NC1.CO: Ea = 47 ± 1 kcal/mol
→ C=C1C[C@@H]2C[C@@]1(OC)CN2: Ea = 65 ± 2 kcal/mol
→ C=CC.COC1=CC=NC1: Ea = 69 ± 1 kcal/mol
→ C=C=C.COC1=CCNC1: Ea = 78 ± 1 kcal/mol
From C=C1C(=O)C[C@@H]2CC[C@H]12
→ C=C(O)C(=C)C1C=CC1: Ea = 78 ± 1 kcal/mol
→ C=C1[C@@H]2[C@H]3C[C@@H]2[C@]1(O)C3: Ea = 85 ± 2 kcal/mol
→ C=C1[C@H]2C[C@@H]3[C@H]2C[C@]13O: Ea = 86 ± 2 kcal/mol
From CCC[C@@H]1SNCC[C@H]1C
→ CCCC1C(C)CC[NH+]1[S-]: Ea = 58 ± 2 kcal/mol
→ CC1C=S=NCC1.CCC: Ea = 85 ± 2 kcal/mol
→ C=CC(CCC)SNCC: Ea = 113 ± 1 kcal/mol
From CC(=O)CC(O)N(C)O
→ C=C(C)O.CN(O)C=O: Ea = 40 ± 1 kcal/mol
→ CN(O)[C@@H]1C[C@@](C)(O)O1: Ea = 55 ± 1 kcal/mol
→ C=NC(O)CC(C)=O.O: Ea = 61 ± 1 kcal/mol
→ C/C(O)=C/C(O)N(C)O: Ea = 62 ± 1 kcal/mol
→ C/N=C(/O)CC(C)=O.O: Ea = 67 ± 1 kcal/mol
From C=C(O)/C(Br)=C(\C#CCl)SC
→ CSC1=C=C(Cl)CC(O)=C1Br: Ea = 27 ± 1 kcal/mol